Lowest calculated barriers found (gas phase, electronic energies; reactants and products apart)

From CC1=C(CS)C=CNC1(C)O
- Cc1nccc(CS)c1C.O: activation energy 36.6 ± 0.8 kcal/mol   reaction energy -10.8 ± 0.8 kcal/mol  (loss of water)
- C/C(O)=C(C)/C(=C\C=N)CS: activation energy 38.2 ± 0.8 kcal/mol   reaction energy 20.7 ± 0.8 kcal/mol  (ring opening)
- C[C@@H]1C(CS)=CC=N[C@]1(C)O: activation energy 51.4 ± 0.8 kcal/mol   reaction energy 3.4 ± 0.8 kcal/mol  ([1,5] hydrogen shift)
- C[C@@H]1C(CS)=CC=N[C@@]1(C)O: activation energy 52.1 ± 0.8 kcal/mol   reaction energy 4.5 ± 0.8 kcal/mol  ([1,5] hydrogen shift)
- CC1=C(O)NC(C)C=C1CS: activation energy 69.9 ± 2.2 kcal/mol   reaction energy 6.7 ± 0.8 kcal/mol  ([1,5] shift of a group)
From C1#S#CC=C1.CC/C=C/F
- CC[C@@H]1[C@@H](F)[C@]23C=C[C@]12S3: activation energy 18.3 ± 0.8 kcal/mol   reaction energy -43.9 ± 0.7 kcal/mol
From O=C=C1SSNC1CO
- O=C=C([S-])C(CO)[NH+]=S: activation energy 31.2 ± 2.1 kcal/mol   reaction energy 26.9 ± 2.1 kcal/mol  (ring opening)
- OC1=C2SSNC2CO1: activation energy 43.2 ± 0.6 kcal/mol   reaction energy -6.2 ± 0.6 kcal/mol
- O=C1SNC(CO)C1=S: activation energy 44.1 ± 2.1 kcal/mol   reaction energy -2.8 ± 0.6 kcal/mol  ([1,3] shift of a group)
- O=C1OC[C@@H]2NSS[C@@H]12: activation energy 54.9 ± 0.7 kcal/mol   reaction energy -17.1 ± 0.6 kcal/mol
- C=O.O=CC1=CNSS1: activation energy 55.3 ± 0.6 kcal/mol   reaction energy 21.9 ± 0.6 kcal/mol  (loss of formaldehyde)
- O=CC(=S)C(CO)N=S: activation energy 64.1 ± 0.7 kcal/mol   reaction energy 33.0 ± 2.1 kcal/mol
- OC#CSSN/C=C/O: activation energy 65.1 ± 0.7 kcal/mol   reaction energy 42.8 ± 0.7 kcal/mol
From CN1C=C(N)CC1(C)Cl
- Cc1cc(N)cn1C.Cl: activation energy 10.8 ± 0.6 kcal/mol   reaction energy 0.0 ± 0.6 kcal/mol  (loss of hydrogen chloride)
- C=C1CC(N)=CN1C.Cl: activation energy 18.2 ± 0.7 kcal/mol   reaction energy 19.6 ± 0.6 kcal/mol  (loss of hydrogen chloride)
- C/N=C/[C@@]1(N)C[C@@]1(C)Cl: activation energy 63.1 ± 2.1 kcal/mol   reaction energy 19.5 ± 0.7 kcal/mol  ([1,3] shift of a group)
- CN1CC(=N)CC1(C)Cl: activation energy 77.0 ± 0.6 kcal/mol   reaction energy -5.7 ± 0.6 kcal/mol  ([1,3] hydrogen shift)